Computed reactant, transition state and product (gas phase, no zero-point energy; machine-learned potential, ±2 kJ/mol)

C=C(C(C)=O)C1CS1 → C=C(CC=S)C(C)=O

Reactant (Å):
C 0.54 -1.48 0.36
C -0.12 -0.33 0.19
C -0.54 0.15 -1.16
C -0.26 -0.71 -2.37
O -1.10 1.23 -1.27
C -0.49 0.59 1.30
C 0.52 1.53 1.83
S 0.03 0.22 2.99
H 0.82 -2.09 -0.48
H 0.83 -1.80 1.35
H -0.66 -0.21 -3.25
H 0.81 -0.85 -2.50
H -0.72 -1.69 -2.26
H -1.50 0.99 1.23
H 0.20 2.53 2.10
H 1.53 1.44 1.45

Transition state (Å), 220 kJ/mol above it:
C 1.14 -0.91 0.03
C 0.01 -0.17 0.01
C -0.68 0.16 -1.30
C -0.11 -0.40 -2.57
O -1.67 0.85 -1.30
C -0.65 0.33 1.19
C -0.03 0.46 2.48
S -0.79 0.87 3.96
H 1.60 -1.26 -0.88
H 1.62 -1.18 0.96
H -0.73 -0.07 -3.40
H 0.91 -0.04 -2.73
H -0.08 -1.49 -2.54
H -1.65 0.73 1.08
H 0.01 1.54 2.01
H 1.00 0.11 2.53

Product (Å), at 11 kJ/mol:
C 0.80 -1.10 0.26
C -0.01 -0.06 0.06
C -0.43 0.35 -1.31
C 0.01 -0.48 -2.49
O -1.12 1.34 -1.46
C -0.60 0.77 1.18
C 0.13 0.60 2.47
S -0.48 -0.03 3.82
H 1.18 -1.68 -0.56
H 1.10 -1.41 1.26
H -0.42 -0.06 -3.39
H 1.09 -0.49 -2.57
H -0.32 -1.51 -2.38
H -1.65 0.53 1.31
H -0.55 1.82 0.88
H 1.17 0.93 2.46

Changing bonds at start, saddle and product (Å; atoms numbered as listed): C6–S8 1.81, 2.83, 2.76; C7–H15 1.08, 1.18, 2.12; C6–H15 2.21, 1.60, 1.09